Computed reactions and their energies (gas phase, electronic energies; relative to separate molecules; from a machine-learned potential, ±0.8 kcal/mol)

Reactant: CN(S)C#N.FC1CN=NC1
Product: CN(S)C(=N)N1CC(F)C=N1
Reaction energy: -23.7 kcal/mol